Loss of carbon dioxide, calculated (gas phase, electronic energies; products apart; closed-shell steps only; from a machine-learned potential)

reaction energy, barrier in kJ/mol
C#CNOC=O → C=C=N.O=C=O: -308 ± 2, 137 ± 2
O=C(O)CB/C(Cl)=N/CO → CB/C(Cl)=N/CO.O=C=O: -25 ± 3, 288 ± 3
O=C(O)CC(O)CO → CC(O)CO.O=C=O: -10 ± 1, 330 ± 1
CC(=O)O[C@@H](O)[C@@H](O)CCC(=O)O → CC[C@H](O)[C@H](O)OC(C)=O.O=C=O: -18 ± 2, 335 ± 2
CS[C@@H](O)[C@H](O)CC(=O)O → CS[C@@H](O)[C@@H](C)O.O=C=O: -22 ± 3, 336 ± 3
O=C(O)C[C@@H](O)[C@H](O)CB(O)O → C[C@@H](O)[C@H](O)CB(O)O.O=C=O: -22 ± 4, 346 ± 4